Isomers, calculated energies in kcal/mol (electronic energies, gas phase; best shapes found)

O=CC1CCCO1 < O=C/C=C/CCO < O/C=C\C=C/CO < O=CCC1CCO1 < O/C=C\[C@@H]1C[C@@H]1O < O/C=C\[C@@H]1C[C@H]1O < OC=C=CCCO < OCCC1C=CO1
0.0, 5.4 ± 0.3, 12.4 ± 0.3, 17.2 ± 0.3, 21.3 ± 0.3, 21.8 ± 0.3, 30.4 ± 0.3, 31.5 ± 0.3

---

CB(N)C(N)N(N)C=S < CB(N)C(N)S/C=N\N < CB(N)[C@@H]1N[C@H](S)N1N
0.0, 5.0 ± 0.6, 26.7 ± 0.6

---

C/C=C/C(C)(C)C(=O)O < CC(C)=CC(C)=C(O)O < CC1=CC(C)(C)C1(O)O < CC1(C)C[C@@]2(C)O[C@@]12O
0.0, 19.4 ± 0.4, 28.6 ± 0.4, 39.7 ± 0.4

---

CC1(O)C=COC1=O < CC(=O)/C(O)=C\C=O < C[C@@]1(O)C(=O)[C@H]1C=O
0.0, 7.9 ± 0.4, 42.6 ± 0.4